Calculated reactions, lowest barriers found (gas phase, electronic energies)

reaction, barrier, reaction energy (kJ/mol)
O=C=C(Cl)C1CC1 >> O=C1CCC=C1Cl  192 ± 3  -162 ± 2
O=C=C(Cl)C1CC1 >> C/C=C/C(Cl)=C=O  272 ± 2  -41 ± 2
O=C=C(Cl)C1CC1 >> C=C(C)C(Cl)=C=O  299 ± 9  -47 ± 2
O=C=C(Cl)C1CC1 >> O=C(Cl)C1=CCC1  305 ± 2  -77 ± 2